Hydrogen shift, carried by another molecule, calculated (gas phase, electronic energies; relative to the pair in contact; from a machine-learned potential, ±0.5 kcal/mol)

barrier in kcal/mol
CC#CCC=C=O.[Cl-] → CC#CCC#CO.[Cl-]: 36
CC=C=O.[Cl-] → CC#CO.[Cl-]: 36
CCC=C=O.[Cl-] → CCC#CO.[Cl-]: 36
CP(C)CC=C=O.[Br-] → CP(C)CC#CO.[Br-]: 41
CC(O)=C=O.[Br-] → CC(=O)C=O.[Br-]: 44
CC=C=O.[Br-] → CC#CO.[Br-]: 45